Calculated relative energies of isomers, kJ/mol (electronic energies, gas phase; best shapes found; from a machine-learned potential, ±3 kJ/mol)

| isomer | energy |
|---|---|
| CC1(C)OCCC1=N | 0 |
| CC1(C)OCC=C1N | 12 |
| C=C(C)/C(N)=C\CO | 69 |

---

| isomer | energy |
|---|---|
| CNC(C)C#CCN | 0 |
| CC1/C(=C\CN)N1C | 14 |
| CNC(C)/C=C1\CN1 | 29 |

---

| isomer | energy |
|---|---|
| CC(S)(S)C(=N)OC(N)=O | 0 |
| C[C@]1(S)S[C@@](N)(O)OC1=N | 42 |
| CC(S)(S)C(=N)OC(=N)O | 73 |

---

| isomer | energy |
|---|---|
| CCCC1=CC(C)C(C=O)=N1 | 0 |
| CCCC1=NC(=C=O)C(C)C1 | 29 |
| CCCC1=C[C@H](C)[C@@H]2C(=O)N12 | 100 |
| CC/C=C(/CCC)N=C=C=O | 204 |
| C/C=C\C(CCC)N=C=C=O | 233 |